Calculated start, saddle point and product (electronic energies, gas phase; ±0.03 eV)

O[N+]12C=C1[CH-]2 → C#C/C=N/O

Start (Å)
O -1.0 -0.9 -0.4
N -0.2 0.2 -0.5
C 1.3 -0.1 -0.0
C 0.6 0.6 1.0
C -0.4 1.2 0.5
H -0.7 -1.6 -1.0
H 1.5 -1.2 0.1
H -1.4 1.6 0.7

Saddle point (Å), 0.08 eV above the start
O -1.1 -0.9 -0.4
N -0.3 0.2 -0.6
C 1.6 -0.1 0.1
C 0.7 0.6 0.9
C -0.5 1.1 0.5
H -0.8 -1.5 -1.1
H 1.6 -1.2 0.3
H -1.4 1.6 0.8

Product (Å), -4.15 eV from the start
O -2.2 -0.1 -0.9
N -0.8 -0.3 -0.8
C 2.2 -0.1 0.9
C 1.0 0.0 0.6
C -0.3 0.1 0.3
H -2.4 -0.5 -1.8
H 3.2 -0.1 1.1
H -1.0 0.6 1.0

Changing bonds at start, saddle and product (Å; atoms numbered as listed): N2–C3 1.57, 1.97, 3.46; N2–C4 1.69, 1.76, 2.34


CC#CCSC(=O)CC(C)C → C=C=C=C.CC(C)CC(=O)S

Start (Å)
C 0.7 1.9 -0.6
C 1.4 0.7 -0.4
O 2.0 0.4 0.6
S 1.3 -0.5 -1.8
C 2.1 -1.9 -1.0
C -0.9 1.8 -0.4
C -1.6 3.1 -0.7
C -1.1 1.3 1.0
C 1.1 -2.7 -0.2
C 0.4 -3.3 0.5
C -0.6 -4.0 1.3
H 1.1 2.7 0.0
H 0.8 2.3 -1.7
H 2.5 -2.5 -1.8
H 2.9 -1.5 -0.4
H -1.2 1.0 -1.1
H -1.4 3.4 -1.7
H -1.2 3.9 -0.0
H -2.7 2.9 -0.6
H -2.2 1.2 1.2
H -0.6 0.4 1.3
H -0.8 2.1 1.8
H -0.4 -3.9 2.4
H -0.6 -5.1 1.1
H -1.6 -3.6 1.2

Saddle point (Å), 3.11 eV above the start
C 0.1 1.6 -0.3
C 0.8 0.2 -0.2
O 1.4 -0.1 0.9
S 0.6 -0.9 -1.5
C 3.1 -1.9 -1.1
C -1.4 1.5 -0.0
C -2.1 2.8 -0.3
C -1.7 1.0 1.4
C 2.8 -2.9 -0.2
C 1.8 -3.3 0.3
C 0.4 -3.2 0.5
H 0.5 2.3 0.3
H 0.2 1.9 -1.4
H 3.3 -2.1 -2.2
H 3.4 -0.9 -0.7
H -1.9 0.7 -0.7
H -2.0 3.1 -1.4
H -1.7 3.6 0.3
H -3.2 2.7 -0.1
H -2.7 1.0 1.6
H -1.2 0.1 1.7
H -1.2 1.8 2.1
H 0.1 -2.7 1.4
H -0.2 -4.0 0.1
H 0.4 -2.2 -0.4

Product (Å), 1.34 eV from the start
C -0.1 1.9 -0.6
C 0.6 0.5 -0.5
O 1.6 0.4 0.1
S -0.3 -0.8 -1.3
C 3.4 -2.5 -0.0
C -1.5 2.0 0.0
C -2.1 3.3 -0.2
C -1.4 1.6 1.5
C 2.3 -3.3 -0.1
C 1.3 -4.0 -0.1
C 0.2 -4.8 -0.2
H 0.6 2.6 -0.1
H -0.1 2.2 -1.6
H 4.4 -2.9 -0.1
H 3.3 -1.4 0.1
H -2.1 1.2 -0.5
H -2.1 3.6 -1.2
H -1.4 4.1 0.3
H -3.1 3.4 0.3
H -2.4 1.6 1.9
H -1.0 0.6 1.7
H -0.8 2.3 2.1
H -0.8 -4.3 -0.1
H 0.3 -5.8 -0.3
H 0.6 -1.7 -1.0

Changing bonds at start, saddle and product (Å; atoms numbered as listed): S4–C5 1.81, 2.76, 4.31; C11–H25 1.09, 1.31, 3.16; S4–H25 5.22, 1.77, 1.34


C=C1CC(=C=N)C1=C → C=C1CC(C#N)=C1C ([1,5] hydrogen shift)

Start (Å)
C 1.7 -1.9 0.0
C 0.7 -1.0 -0.1
C -0.4 -0.8 -1.2
C -0.8 0.4 -0.3
C -1.7 1.3 -0.4
N -2.7 2.1 -0.5
C 0.3 0.2 0.7
C 0.7 0.8 1.8
H 2.4 -1.9 0.8
H 1.8 -2.7 -0.7
H -0.1 -0.6 -2.2
H -1.2 -1.6 -1.2
H -2.5 3.0 -1.0
H 0.2 1.7 2.1
H 1.5 0.4 2.3

Saddle point (Å), 1.69 eV above the start
C 1.8 -1.5 -0.1
C 0.6 -1.0 -0.2
C -0.7 -1.2 -1.1
C -1.2 -0.1 -0.3
C -2.0 1.1 -0.4
N -1.8 2.2 0.0
C -0.1 0.1 0.5
C 0.3 1.2 1.3
H 2.5 -1.2 0.6
H 2.1 -2.3 -0.8
H -0.5 -1.0 -2.1
H -1.2 -2.2 -0.9
H -0.7 2.3 0.3
H -0.4 1.6 2.0
H 1.3 1.4 1.5

Product (Å), -1.30 eV from the start
C 1.5 -1.7 -0.0
C 0.5 -0.9 -0.2
C -0.8 -1.0 -1.1
C -1.1 0.4 -0.5
C -2.1 1.3 -0.6
N -3.0 2.0 -0.7
C 0.1 0.4 0.3
C 0.7 1.3 1.3
H 2.3 -1.5 0.7
H 1.6 -2.7 -0.5
H -0.6 -1.0 -2.2
H -1.5 -1.8 -0.8
H 0.0 2.2 1.4
H 0.8 0.8 2.3
H 1.6 1.6 1.0

Changing bonds at start, saddle and product (Å; atoms numbered as listed): N6–H13 1.02, 1.18, 3.73; C8–H13 4.76, 1.72, 1.09